Easiest reactions found, calculated (gas phase, no zero-point energy; reactants and products apart)

**O=C=C=C1O[C@H]2N[C@@H]12**
  O=C=C=C=CNC=O   barrier 1.40 ± 0.02 eV   ΔE -1.41 ± 0.02 eV
  [O-]C#Cc1c[nH+]co1   barrier 1.50 ± 0.09 eV   ΔE -1.22 ± 0.03 eV

**O=C(F)[C@@H]1[C@H]2S[C@H]21**
  O=C(F)/C=C\C=S   barrier 1.45 ± 0.02 eV   ΔE -1.10 ± 0.02 eV
  O=C(F)/C=C/C=S   barrier 2.01 ± 0.09 eV   ΔE -1.17 ± 0.02 eV
  O/C(F)=C\C1[C]S1   barrier 2.62 ± 0.02 eV   ΔE 1.60 ± 0.02 eV

**BC(=O)C(=C)Cl.CC(=C=N)CO**
  BC(=O)[C@H](Cl)C[C@@](C)(C#N)CO   barrier 0.64 ± 0.04 eV   ΔE -2.18 ± 0.04 eV
  B/C(O)=C(\Cl)CC(C)(C#N)CO   barrier 0.66 ± 0.04 eV   ΔE -2.06 ± 0.04 eV
  B/C(O)=C(\Cl)CCC(=C=N)CO   barrier 1.84 ± 0.09 eV   ΔE -0.97 ± 0.04 eV
  BC(=O)C(Cl)CCC(=C=N)CO   barrier 2.84 ± 0.04 eV   ΔE -0.99 ± 0.04 eV

**[BH3-]O/C(CC#CC)=[O+]/C(C)=O**
  B.C=C=C(C)C(C)=O.O=C=O   barrier 1.92 ± 0.03 eV   ΔE 0.14 ± 0.03 eV
  [BH3-]OC1=[O+]C(C)OC(C)=C=C1   barrier 2.91 ± 0.03 eV   ΔE 0.90 ± 0.03 eV

**C=C(CC)SC.CC1=C2[CH-][N+]12C**
  C=C(CCC1[CH-][N+](C)=C1C)SC   barrier 0.66 ± 0.04 eV   ΔE -3.43 ± 0.04 eV

**CC/C=C1\C(=S)NC1CN**
  C/C=C/C1=C(S)NC1CN   barrier 1.70 ± 0.03 eV   ΔE 0.78 ± 0.03 eV
  CC/C=C1\C(S)=NC1CN   barrier 2.09 ± 0.03 eV   ΔE 0.55 ± 0.03 eV
  CCC=C=C([S-])/[NH+]=C\CN   barrier 2.68 ± 0.03 eV   ΔE 1.93 ± 0.03 eV
  CC/C=C(/C=C/N)C(N)=S   barrier 2.69 ± 0.03 eV   ΔE -0.58 ± 0.03 eV
  CCCC(=C=S)C(=N)CN   barrier 4.09 ± 0.09 eV   ΔE 0.19 ± 0.03 eV
  CC/C=C(\C=S)C(=N)CN   barrier 4.31 ± 0.05 eV   ΔE 0.20 ± 0.03 eV